Calculated reaction energies (electronic energies, gas phase; relative to separate molecules; ±0.03 eV)

From CC(N)O.CSP12=CC1(C)N2
1. CSP1C[C@@](C)(N[C@H](C)O)N1; energy change -0.89 eV
2. CSP1C[C@@](C)([C@](C)(N)O)N1; energy change -1.16 eV